Substituent effects on [R]C1COOC1 (loss of formaldehyde), calculated (gas phase, no zero-point energy; products apart; lowest routes found; machine-learned potential)

R = 4-methoxyphenyl: COc1ccc(C2COOC2)cc1 → C=O.COc1ccc(CC=O)cc1

| R | barrier (kcal/mol) | reaction energy (kcal/mol) |
|---|---|---|
| 4-methoxyphenyl | 36.2 ± 0.5 | -35.9 ± 0.5 |
| 2-furyl | 35.3 ± 0.5 | -35.9 ± 0.4 |
| 4-chlorophenyl | 37.9 ± 0.8 | -35.8 ± 0.8 |
| 4-pyridyl | 39.7 ± 0.8 | -35.6 ± 0.8 |
| 4-methylphenyl | 37.5 ± 0.5 | -35.9 ± 0.5 |
| mercapto | 38.9 ± 0.4 | -37.5 ± 0.4 |